Computed reactions and barriers (gas phase, no zero-point energy; products apart, ions in contact; closed-shell steps only)

reactant: CC1CC(=[C:1]=O)[O:2][CH2:3][PH:4]1
product: CC(CC([CH:1]=O)=[O:2])[P:4]=[CH2:3]
bonds: broken O2–C3, P4–H5; formed C1–H5
reaction energy: -31 ± 3 kJ/mol
barrier: 177 ± 3 kJ/mol

reactant: CC1CC(=C=O)[O:1][CH2:2][PH:3]1
product: CC(CC(=C=O)[OH:1])[P:3]=[CH2:2]
bonds: broken O1–C2, P3–H4; formed O1–H4
reaction energy: +47 ± 3 kJ/mol
barrier: 249 ± 3 kJ/mol

reactant: O=[C:4]=C1OCP[CH:2]([CH3:1])[CH2:3]1
product: O=[CH:4]C(OCP[CH:2]=[CH2:1])=[CH2:3]
bonds: broken C1–H5, C2–C3; formed C4–H5
reaction energy: +50 ± 3 kJ/mol
barrier: 253 ± 3 kJ/mol

reactant: CC1C[C:1](=[C:2]=O)OC[PH:3]1
product: C[C@@H]1C[C@@:1]2([CH:2]=O)OC[P:3]12
bonds: broken P3–H4; formed C1–P3, C2–H4
reaction energy: +9 ± 3 kJ/mol
barrier: 303 ± 9 kJ/mol

reactant: CC1PC[O:3][C:2](=C=O)[CH2:1]1
product: CC(PC[OH:3])[CH:1]=[C:2]=C=O
bonds: broken C1–H4, C2–O3; formed O3–H4
reaction energy: +77 ± 3 kJ/mol
barrier: 352 ± 3 kJ/mol


reactant: C[C@@]12C[C@@H](O)[SiH2:1][C@]1([NH2:2])C2
product: C[C@@]12C[C@@H](O)[SiH-:1][C@]1([NH3+:2])C2
bonds: broken Si1–H3; formed N2–H3
reaction energy: +200 ± 3 kJ/mol
barrier: 239 ± 3 kJ/mol

reactant: C[C@@]12C[C@@H](O)[SiH2:1][C@:2]1(N)[CH2:3]2
product: CC1([CH3:3])CC(O)[SiH:1]=[C:2]1N
bonds: broken Si1–H4, C2–C3; formed C3–H4
reaction energy: +27 ± 3 kJ/mol
barrier: 313 ± 3 kJ/mol

reactant: C[C@]12C[C@@]1(N)[SiH2][C@H:2]([OH:3])[CH2:1]2
product: CC1([CH3:1])CC1(N)[SiH2][CH:2]=[O:3]
bonds: broken C1–C2, O3–H4; formed C1–H4
reaction energy: +35 ± 3 kJ/mol
barrier: 362 ± 3 kJ/mol


reactant: CC(/C(C)=N\[OH2+:1])=[CH2:2]
product: CC(N=[OH+:1])=C(C)[CH3:2]
bonds: broken O1–H3; formed C2–H3
reaction energy: -52 ± 2 kJ/mol
barrier: 46 ± 2 kJ/mol

reactant: C=C(C)/C(C)=[N:1]\[OH2+:2]
product: C=C(C)/C(C)=[NH+:1]\[OH:2]
bonds: broken O2–H3; formed N1–H3
reaction energy: -107 ± 2 kJ/mol
barrier: 148 ± 2 kJ/mol


reactant: COCC(C([CH3:3])=[S:4])[CH:1]=[O:2]
product: COC[C@H]1C(=[CH2:3])[S:4][C@@H:1]1[OH:2]
bonds: broken C3–H5; formed C1–S4, O2–H5
reaction energy: +30 ± 3 kJ/mol
barrier: 192 ± 3 kJ/mol

reactant: COC[CH:1](C=[O:2])[C:3](=S)[CH3:4]
product: COC/[CH:1]=C/[OH:2].S=[C:3]=[CH2:4]
bonds: broken C1–C3, C4–H5; formed O2–H5
reaction energy: +155 ± 3 kJ/mol
barrier: 230 ± 3 kJ/mol

reactant: COC[CH:1](C=O)C(C)=[S:2]
product: COC/[C:1](C=O)=C(/C)[SH:2]
bonds: broken C1–H3; formed S2–H3
reaction energy: 0 ± 3 kJ/mol
barrier: 234 ± 3 kJ/mol

reactant: CO[CH2:1][CH:2](C(C)=S)[CH:3]=O
product: CO/[CH:1]=[CH:2]/C(C)=S.O=[CH2:3]
bonds: broken C1–H4, C2–C3; formed C3–H4
reaction energy: +85 ± 3 kJ/mol
barrier: 278 ± 3 kJ/mol

reactant: COCC(C([CH3:3])=[S:4])[CH:1]=[O:2]
product: COCC1C(=[CH2:3])[S:4][O:2][CH2:1]1
bonds: broken C3–H5; formed C1–H5, O2–S4
reaction energy: +54 ± 3 kJ/mol
barrier: 324 ± 9 kJ/mol


reactant: S=[c:1]1nc[nH][o:2]1
product: [S+]#[C:1]/N=C\N[O-:2]
bonds: broken C1–O2
reaction energy: +46 ± 2 kJ/mol
barrier: 58 ± 2 kJ/mol

reactant: c1nc(=[S:1])[o:3][nH:2]1
product: C(/N=C1/[S:1][O:3]1)=[NH:2]
bonds: broken N2–O3; formed S1–O3
reaction energy: +73 ± 2 kJ/mol
barrier: 115 ± 2 kJ/mol

reactant: c1[n:2]c(=[S:1])[o:4][nH:3]1
product: C([N:2]1C(=[O:4])[S:1]1)=[NH:3]
bonds: broken N3–O4; formed S1–N2
reaction energy: 0 ± 2 kJ/mol
barrier: 146 ± 9 kJ/mol

reactant: S=[c:1]1n[cH:2][nH:3][o:4]1
product: S=[C:1]=N[CH2:2][N:3]=[O:4]
bonds: broken C1–O4, N3–H5; formed C2–H5
reaction energy: +75 ± 2 kJ/mol
barrier: 238 ± 2 kJ/mol


reactant: CC#C[C:1](CC)([OH:2])[OH:3]
product: CC#C[C:1](CC)=[O:3].[OH2:2]
bonds: broken C1–O2, O3–H4; formed O2–H4
reaction energy: +22 ± 1 kJ/mol
barrier: 184 ± 1 kJ/mol

reactant: CC#[C:1][C:2](O)(CC)[OH:3]
product: CC#[CH:1].CC[C:2](O)=[O:3]
bonds: broken C1–C2, O3–H4; formed C1–H4
reaction energy: -13 ± 1 kJ/mol
barrier: 259 ± 1 kJ/mol

reactant: C[C:1]#C[C:2](O)(O)[CH2:3][CH3:4]
product: C[CH:1]=C=[C:2](O)O.[CH2:3]=[CH2:4]
bonds: broken C2–C3, C4–H5; formed C1–H5
reaction energy: +137 ± 1 kJ/mol
barrier: 268 ± 1 kJ/mol

reactant: CC[C:2](O)(C#C[CH3:1])[OH:3]
product: CC[C:2](O)=C=C=[CH2:1].[OH2:3]
bonds: broken C1–H4, C2–O3; formed O3–H4
reaction energy: +101 ± 1 kJ/mol
barrier: 282 ± 1 kJ/mol

reactant: CC#C[C:1](O)([OH:2])[CH2:3]C
product: CC#C/[C:1](O)=[CH:3]\C.[OH2:2]
bonds: broken C1–O2, C3–H4; formed O2–H4
reaction energy: +59 ± 1 kJ/mol
barrier: 287 ± 1 kJ/mol

reactant: CC#C[C:1](O)([OH:2])[CH2:3]C
product: CC#C[C:1](O)=[O:2].C[CH3:3]
bonds: broken C1–C3, O2–H4; formed C3–H4
reaction energy: -1 ± 1 kJ/mol
barrier: 347 ± 1 kJ/mol


reactant: C=CC/[C:1]([CH3:2])=[N:3]\[OH2+:4]
product: C=CC[C:1]#[N+:3][CH3:2].[OH2:4]
bonds: broken C1–C2, N3–O4; formed C2–N3
reaction energy: -190 ± 2 kJ/mol
barrier: 47 ± 2 kJ/mol

reactant: C=C[CH2:4]/[C:1](C)=[N:2]\[OH2+:3]
product: C=C[CH2:4][N+:2]#[C:1]C.[OH2:3]
bonds: broken C1–C4, N2–O3; formed N2–C4
reaction energy: -198 ± 2 kJ/mol
barrier: 58 ± 2 kJ/mol

reactant: C=CC/C(C)=[N:1]\[OH2+:2]
product: C=CC/C(C)=[NH+:1]\[OH:2]
bonds: broken O2–H3; formed N1–H3
reaction energy: -92 ± 2 kJ/mol
barrier: 152 ± 2 kJ/mol


reactant: COC(C/C=N/[OH2+:1])=[O:2]
product: C/[O+]=C(/C/C=N/[OH:1])[OH:2]
bonds: broken O1–H3; formed O2–H3
reaction energy: -120 ± 2 kJ/mol
barrier: 50 ± 2 kJ/mol

reactant: COC(=O)C/C=[N:1]/[OH2+:2]
product: COC(=O)C/C=[NH+:1]/[OH:2]
bonds: broken O2–H3; formed N1–H3
reaction energy: -134 ± 2 kJ/mol
barrier: 94 ± 2 kJ/mol